Calculated reaction energies (gas phase, electronic energies; reactants and products apart; ±0.03 eV)

Start: CC(=N)C(N)S.FC1=NOCN1

| product | reaction energy (eV) | kind |
|---|---|---|
| C[C@@](N)([C@@H](N)S)N1OCN=C1F | -0.75 | addition |
| CC(=N)[C@@H](N)S[C@]1(F)NCON1 | -0.74 | addition |
| C/C(=N\C(F)=N/OCN)C(N)S | -0.63 |  |

Start: C=CC(C)(N=C)C(C)=O

| product | reaction energy (eV) | kind |
|---|---|---|
| C#N.C/C=C(\C)C(C)=O | -0.23 | loss of hydrogen cyanide |
| C=C=O.C=N/C(C)=C\C | 0.89 | loss of ketene |
| C=C=O.C=N/C(C)=C/C | 0.96 | loss of ketene |
| C#C.C/N=C(/C)C(C)=O | 1.61 | loss of acetylene |
| C#C.C=N/C(C)=C(\C)O | 1.86 | loss of acetylene |
| C=CC(C)(N=C)C(=C)O | 0.37 | [1,3] hydrogen shift |

Start: C/C=C(/CCO)C(C)N

| product | reaction energy (eV) | kind |
|---|---|---|
| C=C(CC)C(C)N.C=O | 0.90 | loss of formaldehyde |
| C=C/C(=C/C)CCO.N | 0.56 | loss of ammonia |
| C[C@@H](N)[C@H]1CCO[C@@H]1C | -0.40 |  |
| CC[C@@]1(CCO)N[C@@H]1C | 0.30 |  |
| C/C=C(/C)C(C)N.C=O | 0.88 | loss of formaldehyde |
| C/C=C/CCO.CC=N | 0.81 |  |